Calculated start, saddle point and product (gas phase, electronic energies; ±2 kJ/mol)

N=C1NN1C(=S)Cl → N=C=N/N=C(\S)Cl

9
reactant, positions in Å
N 0.203 -1.391 1.511
C -0.400 -0.825 0.586
N -1.112 -1.005 -0.582
N -0.805 0.390 -0.018
C 0.175 1.120 -0.689
S 0.667 0.888 -2.204
Cl 0.763 2.359 0.360
H 0.586 -0.723 2.175
H -0.475 -1.157 -1.376

9
transition state, 50 kJ/mol above the reactant
N 0.292 -1.752 1.344
C -0.300 -1.129 0.517
N -1.059 -0.761 -0.471
N -0.838 0.608 0.152
C 0.068 1.269 -0.594
S 0.792 0.799 -2.003
Cl 0.367 2.825 0.110
H 0.858 -1.427 2.108
H -0.578 -0.778 -1.402

9
product, -95 kJ/mol relative to the reactant
N -0.737 -2.293 1.609
C -0.356 -1.377 0.904
N -0.061 -0.566 0.021
N -0.297 0.792 0.294
C 0.023 1.547 -0.685
S 0.682 1.143 -2.247
Cl -0.217 3.235 -0.466
H -0.116 -2.652 2.321
H 0.682 -0.174 -1.990

Changing bonds at start, saddle and product (Å; atoms numbered as listed): C2–N4 1.42, 1.85, 2.25; N3–H9 1.03, 1.05, 2.18; S6–H9 2.48, 2.17, 1.34